Computed reactions, easiest found (gas phase, no zero-point energy; closed-shell steps only)

{
  "reactant": "C=C1S/C(=N/[C@@H](C)N)O[C@H]1C",
  "reactions_kj_mol": [
    {
      "product": "C=C(SC1=N[C@@H](C)N1)[C@H](C)O",
      "barrier": 277,
      "reaction_energy": 98,
      "error": 3
    },
    {
      "product": "C=C(S/C=N/C(C)N)C(C)=O",
      "barrier": 362,
      "reaction_energy": 41,
      "error": 3
    }
  ]
}
{
  "reactant": "C=NC#COC1=CN1",
  "reactions_kj_mol": [
    {
      "product": "C=N/C=[C-]/[O+]=C1C=N/1",
      "barrier": 147,
      "reaction_energy": 26,
      "error": 9,
      "type": "[1,5] hydrogen shift"
    }
  ]
}